Easiest calculated reactions found for O=C(O)CCF, by partner (gas phase, electronic energies; reactants and products apart; machine-learned potential, ±0.6 kcal/mol)

| partner | products | barrier (kcal/mol) | reaction energy (kcal/mol) |
|---|---|---|---|
| formaldehyde oxide | OC1(CCF)OCOO1 | 0.1 | -41.0 |
| hydroxylamine | O.O=C(CCF)NO | 34.8 | -2.1 |
| furan | O=C(CCF)OC1CC=CO1 | 37.7 | -1.8 |
| vinyl alcohol | CC(O)OC(=O)CCF | 24.5 | -23.4 |
| silane | OC(CCF)O[SiH3] | 39.8 | -23.6 |
| cyclopentadiene | O=C(CCF)OC1C=CCC1 | 31.6 | -12.3 |
| hydrogen chloride | OC(O)(Cl)CCF | 24.6 | 3.5 |
| hydrogen bromide | OC(O)(Br)CCF | 21.6 | 5.7 |
| isoprene | C=CC(C)(C)O/C(O)=C/CF | 43.7 | 14.1 |